Computed reactions, easiest found (gas phase, electronic energies; products apart; closed-shell steps only)

reaction, barrier, reaction energy (kcal/mol)
OC[C@@H]1CC[C@H](CF)CC1 -> C=C1CCC(CO)CC1.F | 62 ± 1 | 10 ± 1
OC[C@@H]1CC[C@H](CF)CC1 -> C=C1CCC(CF)CC1.O | 77 ± 1 | 8 ± 1
OC[C@@H]1CC[C@H](CF)CC1 -> CO.FCC1CC=CCC1 | 91 ± 2 | 24 ± 1
OC[C@@H]1CC[C@H](CF)CC1 -> C=O.FCC1CCCCC1 | 97 ± 1 | 18 ± 1
OC[C@@H]1CC[C@H](CF)CC1 -> CCC(CF)CC/C=C/O | 127 ± 1 | 18 ± 1
CC(=O)CC1CCCCC1 -> C=C(O)CC1CCCCC1 | 69 ± 1 | 11 ± 1
CC(=O)CC1CCCCC1 -> C/C(O)=C/C1CCCCC1 | 74 ± 1 | 10 ± 1
CC(=O)CC1CCCCC1 -> C.O=C=CC1CCCCC1 | 89 ± 1 | 26 ± 1
CC(=O)CC1CCCCC1 -> CC(C=O)C1CCCCC1 | 90 ± 2 | 7 ± 1
CC(=O)CC1CCCCC1 -> C=C=O.CC1CCCCC1 | 98 ± 1 | 28 ± 1
O=[N+]([O-])C1CCCCC1 -> C1=CCCCC1.O=NO | 51 ± 1 | 21 ± 1
O=[N+]([O-])C1CCCCC1 -> O=NOC1CCCCC1 | 62 ± 1 | 2 ± 1
O=[N+]([O-])C1CCCCC1 -> [O-][N+](O)=C1CCCCC1 | 69 ± 1 | 13 ± 1
O=[N+]([O-])C1CCCCC1 -> [O-]/[N+]1=C\CCCCCO1 | 101 ± 1 | 39 ± 1
[SiH3][C@@H]1CC[C@H](C2CCC2)CC1 -> C=C[C@H](C)[C@@H]1CC[C@H]([SiH3])CC1 | 85 ± 2 | -3 ± 1
[SiH3][C@@H]1CC[C@H](C2CCC2)CC1 -> C=CC(CCC[SiH3])C1CCC1 | 91 ± 2 | 21 ± 1
CC(C)C1CCCCC1 -> C.C=CC1CCCCC1 | 93 ± 2 | 20 ± 1
CC(C)C1CCCCC1 -> CC(C)CC1CCCC1 | 133 ± 2 | 5 ± 1
CC(C)C1CCCCC1 -> CC(C)[C@H]1CCC[C@@H]1C | 135 ± 2 | 4 ± 1
CC#C[C@@H]1CC[C@H]([N+](=O)[O-])CC1 -> CC#CC1CC=CCC1.O=NO | 56 ± 1 | 21 ± 1
CC#C[C@@H]1CC[C@H]([N+](=O)[O-])CC1 -> CC#C[C@@H]1CC[C@H](ON=O)CC1 | 68 ± 1 | 2 ± 1
CC#C[C@@H]1CC[C@H]([N+](=O)[O-])CC1 -> CC#CC1CC/C=[N+](\[O-])OCC1 | 99 ± 1 | 41 ± 1